Isomers by computed energy, kcal/mol (gas phase, electronic energies; best shapes found; from a machine-learned potential, ±0.6 kcal/mol)

C#CN(C)C(O)=C=NCC < C#CN(C)C1[C]N(O)CC1 < C#C[N+](C)=C=CN([O-])CC < C#CN(C)C#CN(O)CC
0.0, 29.2, 41.7, 46.8

C=C[C@@H](Cl)[C@](N)(F)C=C < N/C(F)=C\CC/C=C/Cl < C=C[C@]1(F)N[C@H](C)[C@H]1Cl < C=C[C@]1(F)N[C@@H](C)[C@H]1Cl < C=C[C-](Cl)C([NH3+])(F)C=C
0.0, 2.1, 6.3, 7.8, 62.0